Computed reactions, easiest found (gas phase, no zero-point energy; reactants and products apart; closed-shell steps only)

reaction, reaction energy, barrier (eV)
C[BH2-]/[O+]=C(C)\C=C\C(=O)O>>CBO/C(C)=C\CC(=O)O,-1.80 ± 0.03,0.67 ± 0.03
C/C=C1\[SiH](S)CC1(C)C>>C/C=C/C(C)(C)C[SiH]=S,0.05 ± 0.03,1.71 ± 0.03
C/C=C1\[SiH](S)CC1(C)C>>C/C=C(\[SiH]=S)C(C)(C)C,0.11 ± 0.03,1.97 ± 0.03
C/C=C1\[SiH](S)CC1(C)C>>CC[C@@]12S[Si@@H]1CC2(C)C,0.47 ± 0.03,2.13 ± 0.03
C[C@H]1C[C@@H]2C[C@@H]2C1>>C=C1CCC(C)C1,-0.25 ± 0.01,3.10 ± 0.09
N/C(O)=C\N=O.SC1=C(Cl)CC1>>NC(=O)[C@@H](N=O)[C@]1(Cl)CC[C@H]1S,-1.48 ± 0.04,1.08 ± 0.04
N/C(O)=C\N=O.SC1=C(Cl)CC1>>N=C(O)[C@@H]1NO[C@@]2(S)CC[C@@]12Cl,-1.61 ± 0.04,1.47 ± 0.04
N/C(O)=C\N=O.SC1=C(Cl)CC1>>N=C(O)[C@@H](N=O)[C@@]1(S)CC[C@@H]1Cl,-0.93 ± 0.04,1.63 ± 0.04
C=CNO[SiH2]C(F)C#N>>C/C=[NH+]\[Si@@H]([O-])[C@H](F)C#N,-2.33 ± 0.03,1.39 ± 0.03
C=CNO[SiH2]C(F)C#N>>C/C=[NH+]\[Si@@H]([O-])[C@@H](F)C#N,-2.37 ± 0.03,1.52 ± 0.03
C=CNO[SiH2]C(F)C#N>>C=CN[SiH2]OC(F)C#N,-2.63 ± 0.03,1.65 ± 0.09
C=CNO[SiH2]C(F)C#N>>CC=N.N#CC(F)[SiH]=O,-0.43 ± 0.03,1.67 ± 0.03
C=CNO[SiH2]C(F)C#N>>N#CC(F)[SiH2]OCC=N,-1.57 ± 0.03,2.04 ± 0.03
C=CNO[SiH2]C(F)C#N>>C/C=N/O[SiH2]C(F)C#N,-0.63 ± 0.03,2.50 ± 0.03
C=CNO[SiH2]C(F)C#N>>N=C1CC=NO[SiH2]C1F,-0.53 ± 0.03,2.63 ± 0.03
NCC1CC=C=CC1>>C=C=CCC(=C)CN,-0.39 ± 0.02,2.33 ± 0.02
NCC1CC=C=CC1>>C=C1CC=C=CC1.N,0.53 ± 0.02,3.22 ± 0.02
NCC1CC=C=CC1>>C1=CC=CCC=1.CN,1.06 ± 0.02,3.53 ± 0.09